Computed barriers for different R in [R]NC(=O)NCOC ([1,3] hydrogen shift) (gas phase, no zero-point energy; closed-shell steps only; lowest routes found; ±0.6 kcal/mol)

R = dihydroxyboryl: COCNC(=O)NB(O)O → COC[NH2+]C(=O)N=[B-](O)O

| R | barrier relative to R = H (kcal/mol) | reaction energy (kcal/mol) |
|---|---|---|
| hydroxy | +1.5 | +30.5 |
| vinyl | -1.5 | +33.1 |
| chloro | -3.5 | +26.4 |
| formyl | +7.4 | +31.8 |
| H | 0.0 | +33.3 |
| cyanomethyl | -3.7 | +29.8 |
| dihydroxyboryl | +5.2 | +40.1 |
| trifluoromethoxy | -3.1 | +26.6 |
(R = H: 52.7 kcal/mol)